Isomers, calculated energies in kJ/mol (electronic energies, gas phase; best shapes found)

C=CC(=C)N[SiH2]Cl  0
CC1=C(Cl)C[SiH2]N1  57 ± 2
C=C1N[SiH2]CC1Cl  62 ± 2
CC1=N[SiH2]CC1Cl  62 ± 2
ClCC1=CC[SiH2]N1  65 ± 2
N=C1C[SiH2]CC1Cl  111 ± 2
Cl[C@@]12C[C@@H]1C[SiH2]N2  119 ± 2
[CH-]=C1[NH2+][SiH2]CC1Cl  385 ± 2

N/N=C1/C=C(S)C(=O)O1  0
NNC1=CC(=S)C(=O)O1  46 ± 3
N/N=C1/CC(=S)C(=O)O1  49 ± 3
N=N[C@@]12C[C@]1(S)C(=O)O2  220 ± 3
N=N[C@@]12CC(=S)[C@]1(O)O2  307 ± 3

C=C(Cl)/C(CC)=[NH+]\[O-]  0
C=C(Cl)C(CC)N=O  39 ± 2
CC/C=C(/Cl)CN=O  44 ± 2

C#CN(C#CC#N)CO  0
N#CC1=C=[N+](CO)[C-]=C1  85 ± 9
OCN1C2=C=C=NC=C21  288 ± 3

CC1(Cl)OC=C(O)/C1=C\CF  0
C[C@@]1(Cl)/C(=C(/O)C=O)[C@@H]1CF  56 ± 3
C[C@]1(Cl)[C@@H](CF)[C@@]12C(=O)[C@@H]2O  170 ± 3

C=C/C(C)=C/C(=C)SN  0
C=C1CC(C)(SN)C1=C  30 ± 3
C=C=C(C)CC(=C)SN  65 ± 3
C#C[C@@]1(C)C[C@@]1(C)SN  97 ± 3
C=C=C(C)CC(C)=S=N  126 ± 3